Loss of bromide, calculated (electronic energies, gas phase; closed-shell steps only; machine-learned potential, ±0.6 kcal/mol)

(barrier; kcal/mol)
C[C@H](OC=N)[C@@H](O)Br → CC(C=O)OC=[NH2+].[Br-]: 23.7
CCN1CCC(Br)=NC1 → C=[N+](CC)CCC#N.[Br-]: 39.7
OCC1CCOP(Br)N1O → OCC1CCOP2O[NH+]12.[Br-]: 45.9
CN1C[C@H](Br)O[C@@H]1N → C[NH+](C=N)CC=O.[Br-]: 55.0
CN1C[C@H](Br)O[C@@H]1N → CN1CCOC1=[NH2+].[Br-]: 84.9